Computed reactions, easiest found (gas phase, no zero-point energy; reactants and products apart; machine-learned potential)

reaction, barrier, reaction energy (kJ/mol)
CC=C=C(C)N(C)CC=S>>C/C=C1/C(C)=[N+](C)CC1[S-]  57 ± 3  -80 ± 3
CC=C=C(C)N(C)CC=S>>C/C=C/C1(C)SC=CN1C  98 ± 3  -131 ± 3
CC=C=C(C)N(C)CC=S>>C=CS.C=NC(C)=C=CC  197 ± 3  +73 ± 3
CC=C=C(C)N(C)CC=S>>C=C(/[C-]=C/C)[NH+](C)CC=S  300 ± 3  +227 ± 3
C=C(CC)C1=C(C)CC1>>C=C(C)C(=C)C(=C)CC  155 ± 2  -13 ± 2
C=C(CC)C1=C(C)CC1>>C=C1CC/C1=C(/C)CC  175 ± 2  +9 ± 2
C=C(CC)C1=C(C)CC1>>CCC1=C2CCC2(C)C1  249 ± 2  +136 ± 2
C=C(CC)C1=C(C)CC1>>CC/C(C)=C1/[C@H]2C[C@@]12C  335 ± 2  +114 ± 2
OC1=C(F)SC1.OCC1(Br)C=C1>>O=C1CS[C@]1(F)[C@H]1C[C@@]1(Br)CO  65 ± 4  -268 ± 4